Computed reactions and their energies (electronic energies, gas phase; reactants and products apart; closed-shell steps only; machine-learned potential, ±0.5 kcal/mol)

**C=C=CC(=O)Cl.CC1=C(N)S1**

| product | reaction energy (kcal/mol) | kind |
|---|---|---|
| C=C(/C=C(\O)Cl)C1(C)SC1=N | -51.9 | addition |

**S=C=C1SC1S**

| product | reaction energy (kcal/mol) | kind |
|---|---|---|
| S=C1S/C1=C/S | -9.4 | [1,3] shift of a group |
| S=C1S/C1=C\S | -10.1 | [1,3] shift of a group |
| S=CSC#CS | 0.8 |  |
| S=C=C=C(S)S | -6.7 |  |

**CSCCC(O)=C(C)C**

| product | reaction energy (kcal/mol) | kind |
|---|---|---|
| CSCCC(=O)C(C)C | -10.7 | [1,3] hydrogen shift |
| CS[C@@H]1C[C@]1(O)C(C)C | 9.1 |  |
| CSCC=C=C(C)C.O | 25.4 | loss of water |
| CC(C)=C=O.CCSC | 18.5 |  |

**BO[C@@]1(C)C[C@@H]1N**

| product | reaction energy (kcal/mol) | kind |
|---|---|---|
| CC1=[O+][BH2-]C(N)C1 | -3.9 | [1,3] shift of a group |
| BOC(C)(C)C=N | -13.5 |  |
| BO.C=C1CC1N | 27.6 |  |
| BO.CC1=CC1N | 35.9 |  |